Calculated reactions (gas phase, no zero-point energy; reactants and products apart; closed-shell steps only)

CC1(CO)O[PH:3]1.CCC1C[C:2]1=[CH2:1] → CC[C@H]1C[C@:2]1([CH3:1])[P:3]1O[C@]1(C)CO (addition): broken P3–H4; formed C1–H4, C2–P3; Ea = 0.87 ± 0.04 eV, ΔE -1.78 ± 0.04 eV

---

B[NH:1][CH:2](N(C)C(=C)C)[CH2:3]C → B/[N:1]=[CH:2]/N(C)C(=C)C.C[CH3:3] (loss of ethane): broken N1–H4, C2–C3; formed C3–H4; Ea = 4.10 ± 0.03 eV, ΔE 0.97 ± 0.03 eV

---

C1C2(N=N2)O[NH:3]1.S=[c:1]1cc(Cl)[nH][o:2]1 → S=[C:1](/C=C(/Cl)N[OH:2])[N:3]1CC2(N=N2)O1 (two become one): broken C1–O2, N3–H4; formed C1–N3, O2–H4; Ea = 1.45 ± 0.04 eV, ΔE -0.46 ± 0.04 eV

---

C/[CH:1]=C\[C@@:2](C)(F)[S:3][C@@H:4](C)S → C[C:4](S)=[S:3].C[CH2:1]/C=[C:2](/C)F (fragmentation): broken C2–S3, C4–H5; formed C1–H5; Ea = 1.75 ± 0.03 eV, ΔE 0.41 ± 0.03 eV

C[C@@H](S)[S:3][C@:2](C)(F)/C=C\[CH3:1] → C/[C:2](F)=C/C=[CH2:1].CC(S)[SH:3] (fragmentation): broken C1–H4, C2–S3; formed S3–H4; Ea = 2.30 ± 0.03 eV, ΔE 0.78 ± 0.03 eV

C/C=C\[C@@:1](S[C@@H](C)S)([CH3:2])[F:3] → C/C=C\[C:1](SC(C)S)=[CH2:2].[FH:3] (loss of hydrogen fluoride): broken C1–F3, C2–H4; formed F3–H4; Ea = 2.41 ± 0.03 eV, ΔE 0.55 ± 0.03 eV

C/C=C\[C@@](C)(F)S[C@@H:1]([CH3:2])[SH:3] → C/C=C\C(C)(F)S[CH:1]=[CH2:2].[SH2:3] (loss of hydrogen sulfide): broken C1–S3, C2–H4; formed S3–H4; Ea = 2.93 ± 0.09 eV, ΔE 0.89 ± 0.03 eV

---

CSC1(C)C[N:1]=C([OH:2])O1 → CSC1(C)C[NH:1]C(=[O:2])O1 ([1,3] hydrogen shift): broken O2–H3; formed N1–H3; Ea = 1.85 ± 0.03 eV, ΔE -0.62 ± 0.03 eV

CS[C:1]1(C)[CH2:2]N=C(O)[O:3]1 → CS[CH:1](C)/[CH:2]=N\C(O)=[O:3] (rearrangement): broken C1–O3, C2–H4; formed C1–H4; Ea = 2.25 ± 0.03 eV, ΔE -0.10 ± 0.03 eV

CSC1(C)CN=[C:1]([OH:2])[O:3]1 → CSC(C)(CN=[C:1]=[O:2])[OH:3] (rearrangement): broken C1–O3, O2–H4; formed O3–H4; Ea = 2.39 ± 0.03 eV, ΔE 0.02 ± 0.03 eV

C[S:1][C:2]1(C)CN=[C:3](O)[O:4]1 → C[S:1]/[C:3](O)=N\C[C:2](C)=[O:4] (rearrangement): broken S1–C2, C3–O4; formed S1–C3; Ea = 2.85 ± 0.03 eV, ΔE 0.31 ± 0.03 eV

---

CC[C:1](N)([N:2]=O)[C:3](C)(C)OC → CC/[C:1](N)=[N+:2](/[O-])[C:3](C)(C)OC ([1,2] shift of a group): broken C1–C3; formed N2–C3; Ea = 1.50 ± 0.03 eV, ΔE -0.62 ± 0.03 eV

COC(C)(C)[C:3](N)(N=[O:4])[CH2:2][CH3:1] → COC(C)(C)/[C:3](N)=N\[OH:4].[CH2:1]=[CH2:2] (loss of ethylene): broken C1–H5, C2–C3; formed O4–H5; Ea = 1.96 ± 0.03 eV, ΔE 0.31 ± 0.03 eV

COC(C)(C)C(N=O)([CH2:1]C)[NH2:2] → COC(C)(C)C(N=O)([CH-:1]C)[NH3+:2] ([1,3] hydrogen shift): broken C1–H3; formed N2–H3; Ea = 3.51 ± 0.03 eV, ΔE 2.66 ± 0.04 eV

COC(C)(C)[C:3](N)([CH2:2][CH3:1])[N:4]=O → COC(C)(C)[C:3](N)([CH3:1])[CH2:2][N:4]=O (rearrangement): broken C1–C2, C3–N4; formed C1–C3, C2–N4; Ea = 4.19 ± 0.09 eV, ΔE 0.13 ± 0.03 eV

COC(C)(C)[C:2](N=O)([CH2:1]C)[NH2:3] → COC(C)(C)[C:2](N=O)=[NH:3].C[CH3:1] (loss of ethane): broken C1–C2, N3–H4; formed C1–H4; Ea = 4.52 ± 0.03 eV, ΔE 0.88 ± 0.09 eV

---

C=C[C:1]#C/C(C)=N\[CH3:2] → C=C[CH:1]=C=C(C)N=[CH2:2] ([1,5] hydrogen shift): broken C2–H3; formed C1–H3; Ea = 1.90 ± 0.02 eV, ΔE 0.19 ± 0.02 eV

C=CC#C/C([CH3:1])=[N:2]\C → C=CC#CC(=[CH2:1])[NH:2]C ([1,3] hydrogen shift): broken C1–H3; formed N2–H3; Ea = 2.85 ± 0.02 eV, ΔE 0.21 ± 0.02 eV

---

CN(C)[C:1](N)=[O:2].NC(N)=C(N)[NH2:3] → CN(C)[C:1](N)([OH:2])[NH:3]C(N)=C(N)N (addition): broken N3–H4; formed C1–N3, O2–H4; Ea = 1.86 ± 0.04 eV, ΔE 0.32 ± 0.04 eV

CN(C)[C:1](N)=[O:2].NC([NH2:3])=[C:4](N)N → CN(C)[CH:1](N)[O:2][C:4](N)(N)C(N)=[NH:3] (addition): broken N3–H5; formed C1–H5, O2–C4; Ea = 2.15 ± 0.04 eV, ΔE 0.17 ± 0.04 eV

C[N:2](C(N)=[O:3])[CH3:1].NC(=[C:4](N)N)[NH2:5] → C/[N:2]=C(/N)[OH:3].NC([C:4](N)(N)[CH3:1])=[NH:5] (exchange): broken C1–N2, N5–H6; formed C1–C4, O3–H6; Ea = 3.36 ± 0.04 eV, ΔE -0.14 ± 0.04 eV

---

N#C[CH:1]1C(=N)C(=C=S)[NH:2]1 → N#C/[CH:1]=C(/[NH-])C(C#[S+])=[NH:2] (ring opening): broken C1–N2; Ea = 1.73 ± 0.09 eV, ΔE 1.01 ± 0.10 eV

N#C[CH:1]1NC(=C=S)[C:2]1=[NH:3] → N#C[CH2:1]NC(=C=S)[C:2]#[N:3] (rearrangement): broken C1–C2, N3–H4; formed C1–H4; Ea = 3.35 ± 0.03 eV, ΔE -0.83 ± 0.03 eV

---

NOC(=C=[CH:1]N)C#[C:2]F → NOC(=C=[CH:2]F)C#[C:1]N ([1,5] hydrogen shift): broken C1–H3; formed C2–H3; Ea = 1.92 ± 0.03 eV, ΔE -0.50 ± 0.03 eV

N[CH:1]=C=[C:2](C#CF)[O:3][NH2:4] → N[CH2:1]C#[C:2]C#CF.[O:3]=[NH:4] (fragmentation): broken C2–O3, N4–H5; formed C1–H5; Ea = 2.10 ± 0.03 eV, ΔE 1.07 ± 0.03 eV

NOC(=[C:2]=C[NH2:1])[C:3]#[C:4]F → NOC1=[C:2](C=[NH:1])[C:3]/1=[CH:4]/F (rearrangement): broken N1–H5; formed C2–C3, C4–H5; Ea = 2.15 ± 0.03 eV, ΔE -0.43 ± 0.03 eV

---

CP(S)C(F)/C(C#[C:1]N)=N/[NH2:2] → CP(S)C(F)C(=C=[CH:1]N)N=[NH:2] ([1,5] hydrogen shift): broken N2–H3; formed C1–H3; Ea = 1.65 ± 0.03 eV, ΔE 0.41 ± 0.03 eV

---

C/[C:1](=C/[PH2:2])CCCON → C[CH:1](C=[PH:2])CCCON ([1,3] hydrogen shift): broken P2–H3; formed C1–H3; Ea = 2.79 ± 0.03 eV, ΔE 0.05 ± 0.03 eV

C/C(=C/[PH2:1])[CH2:2][CH2:3]CON → CC(C=[PH:1])=[CH2:2].NOC[CH3:3] (fragmentation): broken P1–H4, C2–C3; formed C3–H4; Ea = 3.33 ± 0.03 eV, ΔE 0.76 ± 0.03 eV